Lowest calculated barriers found (electronic energies, gas phase; relative to separate molecules; machine-learned potential, ±0.5 kcal/mol)

From C=P.F/C=C\CCl
- CPC(F)/C=C/Cl: Ea = 19.2 kcal/mol, ΔE -27.6 kcal/mol
- FC(/C=C/Cl)CP: Ea = 23.1 kcal/mol, ΔE -26.8 kcal/mol
- C=PC(F)CCCl: Ea = 31.9 kcal/mol, ΔE -27.3 kcal/mol
- C=PC(CF)CCl: Ea = 34.6 kcal/mol, ΔE -26.9 kcal/mol
- C=CC(F)PCCl: Ea = 35.0 kcal/mol, ΔE -23.9 kcal/mol
- C=CC(F)CPCl: Ea = 36.1 kcal/mol, ΔE -45.3 kcal/mol